Reactions found by calculation (gas phase, electronic energies; products apart)

O/[C:1](=N/[CH2:2][Br:3])OCBr>>O[C:1](N=[CH2:2])(OCBr)[Br:3]
broken C2–Br3; formed C1–Br3
ΔE = +0.57 ± 0.02 eV   activation energy 1.41 ± 0.02 eV

BrCO/C([OH:1])=[N:2]\CBr>>BrCOC(=[O:1])[NH:2]CBr
broken O1–H3; formed N2–H3
ΔE = -0.84 ± 0.02 eV   activation energy 1.45 ± 0.02 eV

BrC/N=[C:2](/[OH:1])[O:3]CBr>>BrCN=[C:2]=[O:1].BrC[OH:3]
broken O1–H4, C2–O3; formed O3–H4
ΔE = +0.18 ± 0.02 eV   activation energy 2.10 ± 0.02 eV

O/C(=N/[CH2:1][Br:2])[O:3][CH2:4]Br>>Br[CH2:4][Br:2].OC(N=[CH2:1])=[O:3]
broken C1–Br2, O3–C4; formed Br2–C4
ΔE = +0.24 ± 0.02 eV   activation energy 2.82 ± 0.03 eV

O/C(=N/[CH2:1]Br)[O:2][CH2:3]Br>>Br[CH3:3].OC(/N=[CH:1]\Br)=[O:2]
broken C1–H4, O2–C3; formed C3–H4
ΔE = -0.11 ± 0.02 eV   activation energy 2.95 ± 0.02 eV

O/C(=N/[CH2:1]Br)[O:2][CH2:3]Br>>Br[CH3:3].OC(/N=[CH:1]/Br)=[O:2]
broken C1–H4, O2–C3; formed C3–H4
ΔE = 0.00 ± 0.02 eV   activation energy 3.04 ± 0.03 eV

C[C@@H]1CO[C@H:1]2[S:2][C@@H:3]12>>CC1CO[CH2:1][C:3]1=[S:2]
broken C1–S2, C3–H4; formed C1–H4
ΔE = +0.06 ± 0.02 eV   activation energy 1.98 ± 0.02 eV

C[C@@H]1CO[C@H:1]2[S:2][C@@H:3]12>>CC1CO[CH:1]=[C:3]1[SH:2]
broken C1–S2, C3–H4; formed S2–H4
ΔE = +0.08 ± 0.02 eV   activation energy 2.03 ± 0.02 eV

C[C@@H:1]1CO[C@H]2[S:2][C@H:3]21>>C[C:1]1=[CH:3]C([SH:2])OC1
broken C1–H4, S2–C3; formed S2–H4
ΔE = +0.08 ± 0.02 eV   activation energy 2.65 ± 0.02 eV

C[C@@H]1CO[C@H:1]2[S:2][C@@H:3]12>>CC1CO[C:1]([SH:2])=[CH:3]1
broken C1–H4, S2–C3; formed S2–H4
ΔE = +0.09 ± 0.02 eV   activation energy 2.67 ± 0.09 eV

C1O[C@H]2[S:3][C@H:4]2[C@@H:2]1[CH3:1]>>C1O[C@H]2[S:3][C@@H:2]1[C@H:4]2[CH3:1]
broken C1–C2, S3–C4; formed C1–C4, C2–S3
ΔE = +0.53 ± 0.02 eV   activation energy 3.44 ± 0.02 eV